Isomers by computed energy, kcal/mol (electronic energies, gas phase; best shapes found; ±0.5 kcal/mol)

| isomer | energy |
|---|---|
| Cc1cc(Cl)ccc1CC(O)(O)Br | 0.0 |
| COC(O)(Br)Cc1ccc(Cl)cc1 | 11.7 |
| CO[C@]1(Br)C[C@@H]2C=CC(Cl)=C[C@H]2O1 | 42.6 |

| isomer | energy |
|---|---|
| C=NC(C)C(C)(C)C[SiH3] | 0.0 |
| C=NCC(C)(CC)C[SiH3] | 1.7 |
| C=CC(C)(C[SiH3])CNC | 7.3 |
| C[C@H]1N(C)C[C@@]1(C)C[SiH3] | 7.9 |
| C=C(C[SiH3])CN(C)CC | 10.4 |

| isomer | energy |
|---|---|
| CC(=O)C(=S)NO | 0.0 |
| CC(=O)/C(S)=N\O | 9.6 |
| C=C(O)/C(S)=N\O | 18.5 |
| CC1(O)ON=C1S | 22.8 |
| CC1(O)S/C1=N/O | 25.8 |
| CC1(O)C(=S)N1O | 42.2 |

| isomer | energy |
|---|---|
| C=C(BC)/C=N/C | 0.0 |
| C=N/C=C(/C)BC | 2.1 |
| CB=C(C)/C=N/C | 13.9 |